Ring opening, calculated (gas phase, electronic energies)

(reaction energy, barrier; kJ/mol)
CN1C(=N)NC1F>>C/[N+](=C\F)C(=N)[NH-]  +113 ± 2  198 ± 2
NC1CN=C1Cl>>C=N/C(Cl)=C/N  -42 ± 2  117 ± 2
CCC[C@@H]1N=C[C@H]1CO>>CCC/C=N/C=C/CO  -31 ± 3  136 ± 3
COC1(C)CC2=C1C2>>C=C1C/C1=C(\C)OC  -218 ± 1  84 ± 2
COC1C(=O)C=C1O>>CO/C=C(\O)C=C=O  +9 ± 1  95 ± 1
C[C@@]1([C@H]2C(=O)[C@@H]2N)C=C1Cl>>CC1(/C=C(/[O-])C=[NH2+])C=C1Cl  -17 ± 3  31 ± 3
O=C1[C@@H]2CN(N2)[C@@H]1Cl>>C=[N+]1NC=C([O-])C1Cl  +99 ± 2  147 ± 2
S=NC12CCN(C1)O2>>C=[N+]1CC/C(=N\[S-])O1  +44 ± 9  122 ± 9
CN1N[C@@H](N)SS[C@H]1F>>CN(NC=[NH2+])C(F)S[S-]  +56 ± 3  84 ± 3
N#C[CH-]c1ccco1>>N#CC=C=C/C=C\[O-]  +72 ± 2  95 ± 2